Easiest reactions found, calculated (gas phase, no zero-point energy; reactants and products apart; ±0.6 kcal/mol)

reaction, barrier, reaction energy (kcal/mol)
C=[N+]=[N-].COC(=O)/C=C\O>>COC(=O)[C@@H]1CN=N[C@@H]1O  23.2  -25.1
C=[N+]=[N-].COC(=O)/C=C\O>>COC1(/C=C\O)CN=NO1  30.8  14.7
C=[N+]=[N-].COC(=O)/C=C\O>>C=NN1[C@H](C(=O)OC)[C@@H]1O  34.1  3.9
C=[N+]=[N-].COC(=O)/C=C\O>>COC1(/C=C\O)N=NCO1  38.0  1.0
CS[C@@H](C)[C@](O)(Cl)Br>>Br.CSC(C)C(=O)Cl  23.8  -1.5
CS[C@@H](C)[C@](O)(Cl)Br>>Br.CS/C(C)=C(\O)Cl  30.9  12.9
CS[C@@H](C)[C@](O)(Cl)Br>>CSC(C)C(=O)Br.Cl  35.0  -2.9
CS[C@@H](C)[C@](O)(Cl)Br>>CS/C(C)=C(/O)Br.Cl  44.3  15.9
CS[C@@H](C)[C@](O)(Cl)Br>>C=CC(O)(Cl)Br.CS  72.5  23.9
C=NN(C)SCBr>>C/N=N/C.S=CBr  39.3  11.6
C=NN(C)SCBr>>C=NN(C)CSBr  41.1  -5.2
C=NN(C)SCBr>>C/N=N\C.S=CBr  49.7  20.8